Calculated barriers (electronic energies, gas phase; closed-shell steps only; machine-learned potential, ±0.8 kcal/mol)

**COC(=O)COC(=O)CCN**
→ C=C(O)OCC(=O)OC.C=N: barrier 56.9 kcal/mol
→ COC(=O)CO.NCC=C=O: barrier 73.3 kcal/mol
→ COC(=O)CCNC(=O)OC: barrier 93.0 kcal/mol
→ COCC(=O)OC(=O)CCN: barrier 94.0 kcal/mol
→ COC(=O)C=O.NCC[C]O: barrier 104.7 kcal/mol
→ C=O.NCCC(=O)OC[C]O: barrier 110.6 kcal/mol
→ COCOC(=O)CCN.[C-]#[O+]: barrier 111.1 kcal/mol
**NC(=O)COC(=O)Cc1ccc(C(F)(F)F)cc1**
→ N=C(O)COC(=O)Cc1ccc(C(F)(F)F)cc1: barrier 47.6 kcal/mol